Ring opening, calculated barrier and reaction energy (gas phase, no zero-point energy; closed-shell steps only)

barrier, reaction energy in kJ/mol
- NC1=[NH+][CH-]OC1 → N=COC[C]N: 34 ± 2, -26 ± 2
- CN/N=C\C1CN1 → C=[NH+][CH-]/C=N\NC: 158 ± 9, 40 ± 2
- CC1=CO[C@H]2[C@H](C)N12 → CC1=NC(C)C=[O+][CH-]1: 56 ± 2, 53 ± 2
- C[C@H]1C2=C(CC2)[C@@H]1C → C/C=C1/CC/C1=C/C: 142 ± 1, -164 ± 1
- CC1C(O)=CC1(N)N → C/C=C(/O)C=C(N)N: 129 ± 2, -65 ± 2
- BC1=NCC1(C)CO → B/C(N=C)=C(\C)CO: 133 ± 2, -33 ± 2
- O=C=NOC1=C(S)SC1 → C=C(ON=C=O)C(=S)S: 105 ± 3, -37 ± 3
- CC1=C(C)SC=C=C1 → C#C/C=C(\C)C(C)=S: 229 ± 2, -16 ± 2
- FCOC1=N[C@H]2N[C@@H]12 → FCOc1c[nH]cn1: 134 ± 3, -268 ± 2
- F[C@H]1C[C@H]2O[C@@H]12 → FC1[CH-][O+]=CC1: 184 ± 9, 68 ± 2
- CC1C(F)=C[NH+]1[B-]1(C)CCC1=O → C/C=C(F)/C=[NH+]/[B-]1(C)CCC1=O: 116 ± 4, -102 ± 4
- C=C1ONSC(Cl)O1 → C=C([O-])OC(Cl)[S+]=N: 84 ± 9, -4 ± 9
- CC1=NN=NSC1C → C/C=C(C)\N=N\N=S: 221 ± 9, 137 ± 2
- CC1=C(C=O)C(O)C1 → C=C(C)/C(C=O)=C/O: 115 ± 1, -66 ± 1